Computed barriers for different R in [R]C1=CCC1 with 2-methoxybutadiene ([4+2] cycloaddition) (gas phase, electronic energies; relative to separate molecules; lowest routes found)

R = ethynyl: C#CC1=CCC1.C=CC(=C)OC → C#C[C@]12CC[C@H]1CC=C(OC)C2

| R | barrier (kcal/mol) | reaction energy (kcal/mol) |
|---|---|---|
| methoxycarbonyl | 18.4 ± 0.6 | -44.9 ± 0.6 |
| carbamoyl | 18.5 ± 0.9 | -46.7 ± 0.9 |
| cyano | 20.5 ± 0.9 | -46.9 ± 0.8 |
| chloromethyl | 22.9 ± 0.8 | -46.8 ± 0.8 |
| H | 23.1 ± 0.4 | -45.7 ± 0.4 |
| ethynyl | 23.2 ± 0.5 | -44.5 ± 0.5 |